Calculated reaction energies (gas phase, no zero-point energy; reactants and products apart; from a machine-learned potential)

reactant: C/C(=[CH:1]\C)[C:2](C)(F)[CH2:3][OH:4]
product: C/C([CH2:1]C)=[C:2](/C)F.[CH2:3]=[O:4]
bonds: broken C2–C3, O4–H5; formed C1–H5
reaction energy: 21.1 ± 0.6 kcal/mol

reactant: C/C(=[CH:1]\C)[C:2](C)(F)[CH2:3][OH:4]
product: C/C([CH2:1]C)=[C:2](\C)F.[CH2:3]=[O:4]
bonds: broken C2–C3, O4–H5; formed C1–H5
reaction energy: 21.2 ± 0.6 kcal/mol

reactant: C/C=C(\C)[C:1](C)([F:2])[CH2:3]O
product: C/C=C(C)/[C:1](C)=[CH:3]/O.[FH:2]
bonds: broken C1–F2, C3–H4; formed F2–H4
reaction energy: 10.4 ± 0.6 kcal/mol

reactant: CC(F)(C[OH:3])/[C:2](C)=[CH:1]/C
product: C[C@]1(F)C[O:3][C@:2]1(C)[CH2:1]C
bonds: broken O3–H4; formed C1–H4, C2–O3
reaction energy: 5.8 ± 0.6 kcal/mol

reactant: CC(F)(C[OH:3])/[C:2](C)=[CH:1]/C
product: C[C@]1(F)C[O:3][C@@H:1](C)[C@@H:2]1C
bonds: broken O3–H4; formed C1–O3, C2–H4
reaction energy: -10.5 ± 0.6 kcal/mol

* * *

reactant: C[C:1]1([S:2]C#[C:3]C=N)C=[CH:4]1
product: C[C:1]1=C[CH:4]1[C:3](=C=[S:2])C=N
bonds: broken C1–S2; formed C3–C4
reaction energy: -19.7 ± 0.6 kcal/mol

reactant: C[C:1]1([S:2]C#CC=N)C=[CH:3]1
product: C[C:1]1=C[CH:3]1[S:2]C#CC=N
bonds: broken C1–S2; formed S2–C3
reaction energy: -4.1 ± 0.6 kcal/mol

* * *

reactant: CC(=O)[N:1]=[N+]=[N-:2].O[CH:4]=[O:3]
product: CC(=O)[N:1]1N=[N:2][O:3][CH:4]1O
bonds: formed N1–C4, N2–O3
reaction energy: 16.3 ± 0.6 kcal/mol

reactant: C[C:1](=O)[N:2]=[N+]=[N-:3].O[CH:5]=[O:4]
product: C[C:1](=O)[O:4][CH:5](O)[N:3]=[N+]=[N-:2]
bonds: broken C1–N2; formed C1–O4, N3–C5
reaction energy: -2.1 ± 0.6 kcal/mol

reactant: CC(N=[N+:2]=[N-])=[O:1].O=[CH:3]O
product: C/C(=N/[N+:2](=[N-])[C:3](=O)O)[OH:1]
bonds: broken C3–H4; formed O1–H4, N2–C3
reaction energy: 22.6 ± 0.6 kcal/mol

* * *

reactant: C/C=N/C1=C[CH:1](CS)[CH2:2]1
product: C/C=N/C(/C=[CH:1]/CS)=[CH2:2]
bonds: broken C1–C2
reaction energy: -8.5 ± 0.6 kcal/mol

reactant: C/C=N/C1=[CH:1]C(C[SH:2])C1
product: CC=[N+]=C1CC(C[S-:2])[CH2:1]1
bonds: broken S2–H3; formed C1–H3
reaction energy: 41.1 ± 2.1 kcal/mol

reactant: C/C=N/[C:1]1=C[CH:2]([CH2:3][SH:4])C1
product: C/C=N/[CH:1]1C=[CH:2]C1.[CH2:3]=[S:4]
bonds: broken C2–C3, S4–H5; formed C1–H5
reaction energy: 34.7 ± 0.6 kcal/mol

reactant: C/C=N/[C:1]1=[CH:2]C(C[SH:3])C1
product: C/C=N/[C@H:1]1C[C@@H]2C[S:3][C@@H:2]21
bonds: broken S3–H4; formed C1–H4, C2–S3
reaction energy: -0.6 ± 0.6 kcal/mol

reactant: C/[CH:1]=N/C1=C[CH:2](CS)C1
product: C[CH2:1]/N=C1\C=[C:2](CS)C1
bonds: broken C2–H3; formed C1–H3
reaction energy: 1.4 ± 0.6 kcal/mol

reactant: C/[CH:1]=N/C1=[CH:2]C([CH2:3]S)C1
product: C[CH2:1]/N=C1\C[C@H]2[C@@H:2]1[C@H:3]2S
bonds: broken C3–H4; formed C1–H4, C2–C3
reaction energy: 8.4 ± 0.6 kcal/mol

* * *

reactant: CS[CH:2]1C=CC=[CH:1]1
product: CS[C:2]1=CC=C[CH2:1]1
bonds: broken C2–H3; formed C1–H3
reaction energy: -3.5 ± 0.5 kcal/mol

reactant: C1=C[CH:2]([S:3][CH3:4])C=[CH:1]1
product: C1=C[CH:2]=C[CH2:1]1.[S:3]=[CH2:4]
bonds: broken C2–S3, C4–H5; formed C1–H5
reaction energy: 26.4 ± 0.5 kcal/mol

reactant: C1=C[CH:1]=[CH:2]C1S[CH3:3]
product: C1=C[C@H:1]2[CH2:2][C@@H]1S[CH2:3]2
bonds: broken C3–H4; formed C1–C3, C2–H4
reaction energy: -8.4 ± 0.5 kcal/mol

reactant: C1=C[CH:1]=[CH:2]C1S[CH3:3]
product: C1=C[CH2:1][C@H:2]2[C@@H]1S[CH2:3]2
bonds: broken C3–H4; formed C1–H4, C2–C3
reaction energy: -1.0 ± 0.5 kcal/mol

* * *

reactant: N#COC(N=C1[CH2:2][CH2:3]1)=[O:1]
product: N#COC1=NC(=[CH2:2])[CH2:3][O:1]1
bonds: broken C2–C3; formed O1–C3
reaction energy: -14.9 ± 0.6 kcal/mol

reactant: N#COC(N=C1C[CH2:2]1)=[O:1]
product: N#CO/C(=N/C1=[CH:2]C1)[OH:1]
bonds: broken C2–H3; formed O1–H3
reaction energy: 26.9 ± 0.6 kcal/mol

reactant: N#COC(=O)N=[C:1]1[CH2:2][CH2:3]1
product: N#COC(=O)/N=[CH:1]/[CH:3]=[CH2:2]
bonds: broken C1–C2, C3–H4; formed C1–H4
reaction energy: -21.6 ± 0.6 kcal/mol

reactant: N#COC(=O)[N:1]=C1C[CH2:2]1
product: N#COC(=O)[NH:1]C1=[CH:2]C1
bonds: broken C2–H3; formed N1–H3
reaction energy: 7.5 ± 0.6 kcal/mol